Calculated barriers (electronic energies, gas phase; relative to separate molecules; closed-shell steps only; from a machine-learned potential)

reaction, barrier (kcal/mol)
CSC(C)(Cl)C(C)(C)C>>C=C(SC)C(C)(C)C.Cl,31.6 ± 0.6
CSC(C)(Cl)C(C)(C)C>>CSC(CCl)C(C)(C)C,57.7 ± 0.7
CSC(C)(Cl)C(C)(C)C>>CSC(C)(C)C(C)(C)Cl,59.5 ± 0.6
CSC(C)(Cl)C(C)(C)C>>C=C(Cl)C(C)(C)C.CS,67.0 ± 2.1
C=CC(=O)O.CP(C)C>>CP(C)CCC=C(O)O,59.2 ± 0.6
C=CC(=O)O.CP(C)C>>C=CC(=O)CP(C)C.O,80.0 ± 0.6
C=CC(=O)O.CP(C)C>>C=CC(O)(O)CP(C)C,80.7 ± 0.6
CCC(C)(N=O)OCCO>>C=C(CC)N=O.OCCO,73.6 ± 0.7
CCC(C)(N=O)OCCO>>C/C=C(/C)N=O.OCCO,74.7 ± 0.7
CCC(C)(N=O)OCCO>>C=COC(C)(CC)N=O.O,76.1 ± 0.7
C/C=C\P(C)(C)=O>>C=CC=P(C)(C)O,42.0 ± 0.5
C/C=C\P(C)(C)=O>>C=P(C)(O)/C=C\C,58.1 ± 0.5
C/C=C\P(C)(C)=O>>CC=C=P(C)(C)O,60.7 ± 0.5
C/C=C\P(C)(C)=O>>CP1(C)=CCCO1,80.9 ± 0.5
C/C=C\P(C)(C)=O>>C.C=C/C=[P+](\C)[O-],81.4 ± 0.5
C/C=C\P(C)(C)=O>>CCC1CP1(C)=O,83.1 ± 2.1
CC1(C)SCC=C1N>>C=CC1(N)SC1(C)C,49.0 ± 2.1
CC1(C)SCC=C1N>>CC1(C)SCCC1=N,68.2 ± 0.6
CC1(C)SCC=C1N>>C.Cc1sccc1N,75.5 ± 0.6
CCN(C)/C(ON)=C(\O)CO>>CC[NH+](C)/[C-]=C(\O)CO.N=O,76.9 ± 0.8